Isomers, calculated energies in eV (electronic energies, gas phase; best shapes found; machine-learned potential, ±0.03 eV)

O=C(Cl)C/C=C(\P)CO  0.00
OC[C@]1(P)C=C[C@H](Cl)O1  0.28
OCC(=P)/C=C\C(O)Cl  0.71

CC[C@]1(C)CC[C@H]2S[C@]21C  0.00
C=C1[C@H](S)CC[C@@]1(C)CC  0.35
C=CC(S)/C(C)=C(/C)CC  1.11